Loss of isocyanic acid: 10 computed examples (gas phase, no zero-point energy; products apart; closed-shell steps only)

barrier, reaction energy in kcal/mol
NC(=O)C1(F)CCCO1>>FC1CCCO1.N=C=O  93.9 ± 0.7  +17.1 ± 0.6
C#CCC(C)(CC)C(N)=O>>C#CCC(C)CC.N=C=O  87.5 ± 0.7  +16.7 ± 0.7
NC(=O)/C(CO)=C(/O)CC[SiH3]>>N=C=O.OC/C=C(\O)CC[SiH3]  62.9 ± 0.8  +18.0 ± 0.8
C=C=CNC(=N)O>>C=C=CN.N=C=O  43.9 ± 0.5  +8.0 ± 0.5
C=C(CO)C(C)(N)N=C=O>>C=C(CO)C(C)=N.N=C=O  24.9 ± 0.7  +7.3 ± 0.7
CC(O)CC(N)=O>>CC(C)O.N=C=O  88.9 ± 0.5  +19.0 ± 0.5
C/C=C(\CCC)OC#N>>CC#CCCC.N=C=O  42.5 ± 0.6  +3.4 ± 0.6
N#CC(N)=O>>N=C=O.[C-]#[NH+]  62.4 ± 0.4  +27.6 ± 0.4
C/C=C(\CCC)OC#N>>CC=C=CCC.N=C=O  45.2 ± 0.6  +5.4 ± 0.6
CC1(C)SC1C(N)=O>>CC1(C)CS1.N=C=O  81.8 ± 0.6  +18.3 ± 0.6